[1,3] hydrogen shift, calculated barrier and reaction energy (electronic energies, gas phase; closed-shell steps only)

(barrier, reaction energy; eV)
- CN(N)/C(O)=C\S → CN(N)C(=O)CS: 1.57 ± 0.02, -1.06 ± 0.02
- CC(=C=CO)NSCO → C/C(=C/C=O)NSCO: 1.89 ± 0.03, -1.45 ± 0.03
- SC1=COC2=[O+][BH2-]C2S1 → [S-]C1=COC2=[O+][BH2-]C2[SH+]1: 2.02 ± 0.03, 1.74 ± 0.03
- OC#CC(S)CO → OCC([S-])C=C=[OH+]: 2.16 ± 0.02, 1.67 ± 0.09
- S=C1CCNCNC1 → SC1=CNCNCC1: 2.43 ± 0.02, -0.07 ± 0.02
- C=NCC(C)(S)SCC=S → C=NCC(C)(S)S/C=C/S: 2.48 ± 0.03, -0.06 ± 0.03
- CCC/C(O)=C(/C)Cl → CCCC(=O)C(C)Cl: 2.53 ± 0.02, -0.47 ± 0.02
- SC1=CON=CC1 → S=C1CC=NOC1: 2.57 ± 0.02, 0.11 ± 0.02
- C[C@H]1C(N)=NN[C@H]1C → C[C@H]1C(=N)NN[C@H]1C: 2.60 ± 0.02, 0.23 ± 0.02
- C=C(O)c1ccccn1 → CC(=O)c1ccccn1: 2.69 ± 0.03, -0.34 ± 0.03
- C=COCSC(=C)N → C=COC[SH+]C(=C)[NH-]: 2.89 ± 0.02, 2.51 ± 0.02
- CC(=O)[C@H](C)[C@@H](C)N(C)O → C=C(O)[C@H](C)[C@@H](C)N(C)O: 3.15 ± 0.03, 0.63 ± 0.03
- CSC(C)C(=O)F → CS/C(C)=C(\O)F: 3.42 ± 0.02, 0.78 ± 0.02
- C=C(C)C/C=C(\CO)CCO → CC(C)=C/C=C(\CO)CCO: 3.50 ± 0.02, -0.25 ± 0.02
- BN(N)C(=C)N(N)C(C)C → B[NH+](N)C(=[CH-])N(N)C(C)C: 3.93 ± 0.03, 3.76 ± 0.03